[2+1] cycloaddition, calculated reaction energy and barrier (electronic energies, gas phase; relative to separate molecules; machine-learned potential, ±0.9 kcal/mol)

reaction energy, barrier in kcal/mol
ClC1C=C[C]O1.N/C=C(/N)CCl → N[C@@H]1[C@@]2(C=C[C@H](Cl)O2)[C@]1(N)CCl: -59.0, -1.7
CC1OCPO1.CCCC(=S)S → CCCC1(S)S[PH]12COC(C)O2: -13.6, 5.5
C=C[N+](=O)[O-].C=[N+]=[N-] → C=NN1CC1[N+](=O)[O-]: -4.2, 34.3
O=[N+]([O-])/C=C\C(F)(F)F.[N-]=[N+]=N → N=NN1[C@H](C(F)(F)F)[C@@H]1[N+](=O)[O-]: +7.0, 38.2